Computed reactions, easiest found (gas phase, electronic energies; reactants and products apart; closed-shell steps only)

Reactant: O=C1C=C1.O=NC=C=NO
Product: O/N=C1\C=NOC2(C=C2)O1
Barrier: 12.7 ± 0.7 kcal/mol
Reaction energy: -49.0 ± 0.7 kcal/mol

Reactant: O=C1C=C1.O=NC=C=NO
Product: ON=C=C=NOC1(O)C=C1
Barrier: 35.1 ± 0.7 kcal/mol
Reaction energy: -4.1 ± 0.7 kcal/mol

Reactant: C[SiH2]C(C)/C=C/N
Product: C/C=C/C(N)[SiH2]C
Barrier: 49.5 ± 0.5 kcal/mol
Reaction energy: 3.6 ± 0.5 kcal/mol

Reactant: C[SiH2]C(C)/C=C/N
Product: C[SiH2]C(C)CC=N
Barrier: 65.8 ± 0.5 kcal/mol
Reaction energy: -0.9 ± 0.5 kcal/mol

Reactant: C[SiH2]C(C)/C=C/N
Product: C[SiH2]C(C)/[C-]=C/[NH3+]
Barrier: 70.8 ± 0.5 kcal/mol
Reaction energy: 66.2 ± 0.5 kcal/mol

Reactant: C[SiH2]C(C)/C=C/N
Product: C[SiH2][C@@H](C)[C@H]1CN1
Barrier: 77.6 ± 0.5 kcal/mol
Reaction energy: 14.3 ± 0.5 kcal/mol

Reactant: C=C=CCP(C)S
Product: C=CC=C.CP=S
Barrier: 26.0 ± 0.5 kcal/mol
Reaction energy: 6.6 ± 0.5 kcal/mol

Reactant: C=C=CCP(C)S
Product: C=CC=C.C=PS
Barrier: 41.6 ± 0.5 kcal/mol
Reaction energy: 15.2 ± 0.5 kcal/mol

Reactant: C=C=CCP(C)S
Product: C=C1CCP(C)S1
Barrier: 55.1 ± 0.5 kcal/mol
Reaction energy: -30.9 ± 0.5 kcal/mol

Reactant: C=C=CCP(C)S
Product: CP(S)CC1=CC1
Barrier: 60.5 ± 2.1 kcal/mol
Reaction energy: 19.4 ± 0.5 kcal/mol

Reactant: C=C([SiH2]OC)C(N)C(C)=O
Product: C=C([SiH2]OC)[C@@H]1N[C@]1(C)O
Barrier: 58.5 ± 0.7 kcal/mol
Reaction energy: 15.8 ± 0.7 kcal/mol

Reactant: C=C([SiH2]OC)C(N)C(C)=O
Product: CO[SiH2]C1=C(N)C(C)OC1
Barrier: 65.7 ± 0.7 kcal/mol
Reaction energy: -4.8 ± 0.7 kcal/mol

Reactant: C=C([SiH2]OC)C(N)C(C)=O
Product: CO/[SiH]=C1\CO[C@@H](C)[C@@H]1N
Barrier: 68.9 ± 0.7 kcal/mol
Reaction energy: 29.0 ± 0.7 kcal/mol

Reactant: C=C([SiH2]OC)C(N)C(C)=O
Product: CO[SiH2][C@@]1(C)N[C@H]1C(C)=O
Barrier: 79.0 ± 0.7 kcal/mol
Reaction energy: 7.1 ± 0.7 kcal/mol

Reactant: C=C([SiH2]OC)C(N)C(C)=O
Product: C.C=C([SiH]=O)C(N)C(C)=O
Barrier: 86.5 ± 0.7 kcal/mol
Reaction energy: 14.6 ± 0.7 kcal/mol

Reactant: C=C([SiH2]OC)C(N)C(C)=O
Product: C/C(O)=C\N.C=C=[SiH]OC
Barrier: 86.6 ± 0.7 kcal/mol
Reaction energy: 67.5 ± 0.7 kcal/mol

Reactant: C/C=C(/N)C(C)[SiH3]
Product: C=C/C(N)=C/C.[SiH4]
Barrier: 56.3 ± 0.5 kcal/mol
Reaction energy: 25.5 ± 0.5 kcal/mol

Reactant: C/C=C(/N)C(C)[SiH3]
Product: CCC(=N)C(C)[SiH3]
Barrier: 61.1 ± 0.5 kcal/mol
Reaction energy: -5.2 ± 0.5 kcal/mol

Reactant: C/C=C(/N)C(C)[SiH3]
Product: C=C/C(N)=C\C.[SiH4]
Barrier: 62.6 ± 0.5 kcal/mol
Reaction energy: 27.0 ± 0.5 kcal/mol

Reactant: C/C=C(/N)C(C)[SiH3]
Product: C/C=C(/[NH3+])[C-](C)[SiH3]
Barrier: 66.4 ± 0.5 kcal/mol
Reaction energy: 54.5 ± 0.5 kcal/mol

Reactant: C/C=C(/N)C(C)[SiH3]
Product: C/[C-]=C(/[NH3+])C(C)[SiH3]
Barrier: 72.1 ± 0.5 kcal/mol
Reaction energy: 68.6 ± 0.5 kcal/mol

Reactant: C/C=C(/N)C(C)[SiH3]
Product: CC/C(N)=C\C[SiH3]
Barrier: 87.7 ± 0.5 kcal/mol
Reaction energy: -1.7 ± 0.5 kcal/mol

Reactant: C=C(C)C(=O)OC#CC
Product: C=C1CC1(O)OC#CC
Barrier: 79.6 ± 0.4 kcal/mol
Reaction energy: 47.6 ± 0.4 kcal/mol

Reactant: C=C(C)C(=O)OC#CC
Product: CC#COC(O)=C1CC1
Barrier: 84.1 ± 2.0 kcal/mol
Reaction energy: 45.6 ± 0.4 kcal/mol